O=C(O)CS with 16 partners: lowest calculated barriers found (gas phase, electronic energies; relative to separate molecules; products apart, ions in contact; closed-shell steps only)

methylenetrimethylphosphorane: CP1(C)(C)CC(O)(CS)O1, barrier 1.8 ± 0.7 kcal/mol, ΔE -21.8 ± 0.7 kcal/mol
ozone: O=[S+]CC(=O)O.[O-]O, barrier 11.4 ± 0.6 kcal/mol, ΔE -46.0 ± 2.1 kcal/mol
phosphaethene: CPOC(=O)CS, barrier 12.2 ± 0.5 kcal/mol, ΔE -33.7 ± 0.5 kcal/mol
performic acid: O=CO.O=[SH]CC(=O)O, barrier 14.1 ± 0.6 kcal/mol, ΔE -38.6 ± 0.6 kcal/mol
formonitrile oxide: OC1(CS)OC=NO1, barrier 21.0 ± 0.6 kcal/mol, ΔE -26.5 ± 0.6 kcal/mol
hydrogen bromide: OC(O)(Br)CS, barrier 21.5 ± 0.4 kcal/mol, ΔE 0.1 ± 0.5 kcal/mol
methyl vinyl ether: COC(C)OC(=O)CS, barrier 22.4 ± 0.6 kcal/mol, ΔE -20.1 ± 0.6 kcal/mol
boron trifluoride: O=C(F)CS.OB(F)F, barrier 25.9 ± 0.6 kcal/mol, ΔE 17.8 ± 0.6 kcal/mol
cyclopentadiene: O=C(O)CSC1C=CCC1, barrier 28.3 ± 0.7 kcal/mol, ΔE -20.5 ± 0.7 kcal/mol
methyl azide: CN1N=NOC1(O)CS, barrier 28.6 ± 0.6 kcal/mol, ΔE 11.2 ± 0.6 kcal/mol
dimethylamine: CN(C)C(O)(O)CS, barrier 30.4 ± 0.6 kcal/mol, ΔE -3.0 ± 0.6 kcal/mol
hydrogen fluoride: OC(O)(F)CS, barrier 32.1 ± 0.4 kcal/mol, ΔE -3.0 ± 0.4 kcal/mol
ammonia: NC(O)(O)CS, barrier 34.5 ± 0.4 kcal/mol, ΔE -0.4 ± 0.4 kcal/mol
2-methoxybutadiene: C=C(OC)C(C)OC(=O)CS, barrier 35.7 ± 0.8 kcal/mol, ΔE -14.6 ± 0.8 kcal/mol
trimethylamine: CNC.COC(=O)CS, barrier 63.4 ± 0.6 kcal/mol, ΔE 6.1 ± 0.6 kcal/mol
phosphine: O.O=C(P)CS, barrier 64.1 ± 0.4 kcal/mol, ΔE 8.9 ± 0.4 kcal/mol